Calculated reactions, lowest barriers found (electronic energies, gas phase; reactants and products apart; closed-shell steps only)

From O=C1C=CC(=O)C(CCO)=C1.O=[O+][O-]
- O=C1C(CCO)=CC(=O)[C@@H]2OOO[C@H]12: ΔE -177 ± 2 kJ/mol, Ea = 28 ± 2 kJ/mol  ([3+2] cycloaddition)
- O=C1C=C(OOO)C(=O)C=C1CCO: ΔE -192 ± 2 kJ/mol, Ea = 153 ± 9 kJ/mol  (addition)

From CC#CNC(CCl)C(=O)O
- C/C=C1\NC(CCl)C(=O)O1: ΔE -116 ± 3 kJ/mol, Ea = 134 ± 3 kJ/mol
- CC=C=[NH+]C(CCl)C(=O)[O-]: ΔE +121 ± 3 kJ/mol, Ea = 165 ± 3 kJ/mol  ([1,6] hydrogen shift)
- C[C@@H]1[C]N[C@H](C(=O)O)[C@@H]1Cl: ΔE -17 ± 3 kJ/mol, Ea = 237 ± 3 kJ/mol
- CC=C=NC(CCl)C(=O)O: ΔE -41 ± 3 kJ/mol, Ea = 242 ± 3 kJ/mol
- CC1=C=NC(CCl)C1(O)O: ΔE +196 ± 9 kJ/mol, Ea = 278 ± 3 kJ/mol
- CC1=C=N[C@@H](CCl)[C@@H](O)O1: ΔE +146 ± 3 kJ/mol, Ea = 371 ± 3 kJ/mol

From CSN(CC=O)C(=N)Cl
- CSN(/C=C\O)C(=N)Cl: ΔE +19 ± 3 kJ/mol, Ea = 139 ± 3 kJ/mol
- CSN1CC(O)N=C1Cl: ΔE -25 ± 3 kJ/mol, Ea = 167 ± 3 kJ/mol
- C=S.N/C(Cl)=N/CC=O: ΔE +65 ± 3 kJ/mol, Ea = 208 ± 3 kJ/mol
- CSN1CC(=O)NC1Cl: ΔE -97 ± 3 kJ/mol, Ea = 294 ± 3 kJ/mol
- CSN(/C=C/O)C(=N)Cl: ΔE +52 ± 3 kJ/mol, Ea = 308 ± 3 kJ/mol  ([1,3] hydrogen shift)

From C=C(C)OC(=O)C(=O)OCC
- C=C.C=C(C)OC(=O)C(=O)O: ΔE +81 ± 2 kJ/mol, Ea = 220 ± 2 kJ/mol  (loss of ethylene)
- C=C1CC(O)(OCC)C(=O)O1: ΔE +2 ± 2 kJ/mol, Ea = 221 ± 2 kJ/mol
- C#CC.CCOC(=O)C(=O)O: ΔE +113 ± 2 kJ/mol, Ea = 238 ± 2 kJ/mol
- C=C=C.CCOC(=O)C(=O)O: ΔE +119 ± 2 kJ/mol, Ea = 325 ± 2 kJ/mol
- C=C1COC(C(=O)OCC)O1: ΔE +50 ± 2 kJ/mol, Ea = 368 ± 9 kJ/mol

From C=C(O)C(=C)O.C=NC(F)Br
- Br.C=C(O)C(=O)CC/N=C/F: ΔE -111 ± 3 kJ/mol, Ea = 91 ± 3 kJ/mol
- C=C(O)C(=C)OCNC(F)Br: ΔE -66 ± 3 kJ/mol, Ea = 190 ± 3 kJ/mol  (addition)

From CCNC1[C@@H](C)[C@@H]1C
- C=CC(C)CNCC: ΔE -14 ± 2 kJ/mol, Ea = 269 ± 2 kJ/mol
- C/C=C(\C)CNCC: ΔE -26 ± 2 kJ/mol, Ea = 289 ± 2 kJ/mol
- C.C=NC1[C@@H](C)[C@@H]1C: ΔE +65 ± 2 kJ/mol, Ea = 358 ± 9 kJ/mol  (loss of methane)

From Br.O=C1C=CC(=O)C=C1
- O=C1C=CC(O)(Br)C=C1: ΔE -23 ± 3 kJ/mol, Ea = 74 ± 3 kJ/mol  (addition)
- O=C1C=CC(=O)C(Br)C1: ΔE -57 ± 3 kJ/mol, Ea = 174 ± 3 kJ/mol  (addition)
- C=CC(=O)/C=C\C(=O)Br: ΔE +29 ± 3 kJ/mol, Ea = 213 ± 3 kJ/mol
- O=C1C=CC(=O)C1CBr: ΔE -59 ± 3 kJ/mol, Ea = 265 ± 3 kJ/mol

From CSNC(O)C(=O)O
- CSN.O=CC(=O)O: ΔE +77 ± 2 kJ/mol, Ea = 182 ± 2 kJ/mol
- CSNC1OC1(O)O: ΔE +122 ± 2 kJ/mol, Ea = 219 ± 2 kJ/mol
- CSNC=O.O.[C-]#[O+]: ΔE +54 ± 2 kJ/mol, Ea = 238 ± 2 kJ/mol
- CS/N=C/C(=O)O.O: ΔE +42 ± 2 kJ/mol, Ea = 242 ± 2 kJ/mol  (loss of water)
- CS/N=C\C(=O)O.O: ΔE +39 ± 2 kJ/mol, Ea = 248 ± 2 kJ/mol  (loss of water)
- C=S.NC(O)C(=O)O: ΔE +69 ± 2 kJ/mol, Ea = 249 ± 2 kJ/mol
- CSNCO.O=C=O: ΔE -24 ± 2 kJ/mol, Ea = 335 ± 2 kJ/mol  (loss of carbon dioxide)

From CC(=O)CP1C[SiH2]S1
- C=C(C)O[SiH2]CP=S: ΔE +28 ± 2 kJ/mol, Ea = 112 ± 2 kJ/mol
- C=PS[SiH2]OC(=C)C: ΔE +20 ± 2 kJ/mol, Ea = 143 ± 2 kJ/mol
- C/C(O)=C/P1C[SiH2]S1: ΔE +29 ± 2 kJ/mol, Ea = 255 ± 2 kJ/mol  ([1,3] hydrogen shift)
- C=C(O)CP1C[SiH2]S1: ΔE +59 ± 2 kJ/mol, Ea = 294 ± 2 kJ/mol  ([1,3] hydrogen shift)

From C=C(C)C(=O)C[SiH3]
- C=C(C)/C(O)=C/[SiH3]: ΔE +34 ± 2 kJ/mol, Ea = 254 ± 2 kJ/mol  ([1,3] hydrogen shift)
- CC1C[SiH2]CC1=O: ΔE -83 ± 2 kJ/mol, Ea = 264 ± 2 kJ/mol
- C=[SiH2].CC(C)=C=O: ΔE +216 ± 2 kJ/mol, Ea = 302 ± 2 kJ/mol

From N#Cc1ccc(NC(C(=O)O)C(=O)O)cc1
- N#Cc1ccc(NC=C(O)O)cc1.O=C=O: ΔE +54 ± 5 kJ/mol, Ea = 121 ± 5 kJ/mol  (loss of carbon dioxide)

From Br.COC1=CC(=O)C=CC1=O
- COC1=CC(O)(Br)C=CC1=O: ΔE -13 ± 3 kJ/mol, Ea = 62 ± 3 kJ/mol  (addition)
- COC1(Br)CC(=O)C=CC1=O: ΔE -45 ± 3 kJ/mol, Ea = 102 ± 4 kJ/mol  (addition)
- COC1=CC(=O)C(Br)C=C1O: ΔE -28 ± 3 kJ/mol, Ea = 159 ± 9 kJ/mol  (addition)
- COC1=C(O)C=CC(=O)C1Br: ΔE -12 ± 3 kJ/mol, Ea = 163 ± 9 kJ/mol  (addition)
- COC1=CC(=O)C(Br)CC1=O: ΔE -60 ± 3 kJ/mol, Ea = 184 ± 3 kJ/mol  (addition)